Calculated start, saddle point and product (gas phase, no zero-point energy; ±0.7 kcal/mol)

C[C@@]1(F)C[C@](Cl)([C@@H](P)S)S1 → C[C@@]1(F)C=C([C@@H](P)S)S1.Cl (loss of hydrogen chloride)

Start (Å)
C 1.39 -2.31 -1.19
C 0.16 -1.46 -1.05
F -0.87 -2.06 -1.74
C -0.26 -1.05 0.36
C 0.21 0.40 0.26
Cl 1.81 0.59 1.09
C -0.68 1.53 0.79
P -0.13 3.18 0.09
S -2.42 1.35 0.29
S 0.38 0.30 -1.55
H 2.21 -1.87 -0.64
H 1.67 -2.40 -2.24
H 1.18 -3.31 -0.80
H -1.34 -1.09 0.42
H 0.19 -1.63 1.17
H -0.63 1.54 1.88
H -0.97 3.96 0.91
H 1.01 3.35 0.89
H -2.81 0.67 1.37

Saddle point (Å), 39 kcal/mol above the start
C 1.54 -2.12 -1.09
C 0.17 -1.53 -1.02
F -0.75 -2.32 -1.64
C -0.32 -1.00 0.33
C -0.55 0.35 -0.13
Cl 2.06 0.19 1.70
C -0.98 1.54 0.62
P 0.02 3.04 0.11
S -2.72 1.85 0.13
S 0.06 0.24 -1.69
H 2.25 -1.48 -0.57
H 1.83 -2.27 -2.13
H 1.51 -3.09 -0.59
H -1.08 -1.54 0.89
H 0.61 -0.78 1.02
H -0.91 1.34 1.68
H -0.54 3.88 1.10
H 1.15 2.66 0.86
H -3.23 0.76 0.73

Product (Å), 18 kcal/mol from the start
C 1.49 -2.04 -1.13
C 0.07 -1.54 -1.10
F -0.74 -2.49 -1.66
C -0.46 -1.00 0.20
C -0.68 0.28 -0.17
Cl 2.31 -0.03 2.20
C -1.15 1.48 0.55
P 0.00 2.93 0.22
S -2.78 2.01 -0.07
S -0.17 0.15 -1.87
H 2.17 -1.30 -0.71
H 1.78 -2.26 -2.15
H 1.55 -2.96 -0.54
H -0.64 -1.52 1.13
H 1.33 -0.26 1.41
H -1.21 1.27 1.61
H -0.47 3.71 1.30
H 1.09 2.40 0.94
H -3.40 0.84 0.14

Bond lengths, start to saddle to product (Å; atoms in order): C4-H15 1.09, 1.18, 2.28; C5-Cl6 1.81, 3.20, 3.83; Cl6-H15 2.75, 1.87, 1.28